Calculated reactions (electronic energies, gas phase; from a machine-learned potential)

CC(=C=N)/N=C(\C)CN
- CC1=NC(C)(CN)N[C]1: activation energy 34 ± 1 kcal/mol
- C=C(CN)/N=C(/C)C=N: activation energy 35 ± 1 kcal/mol
- CC(=C=N)NC1(C)CN1: activation energy 61 ± 1 kcal/mol
- C=C(CN)N1C(=N)C1C: activation energy 63 ± 1 kcal/mol
- C/C(CN)=N\C1(C)C=N1: activation energy 65 ± 1 kcal/mol
- C=C(C#[NH+])[N-]C(C)CN: activation energy 72 ± 1 kcal/mol

---

BC(C)C1(NO)CN=NC1
- CC1[BH-]2N3CC1(NO)C[NH+]23: activation energy 20 ± 1 kcal/mol
- BC1(C)NC12CN=NC2.O: activation energy 61 ± 2 kcal/mol
- BC(C)C1=CN=NC1.NO: activation energy 63 ± 1 kcal/mol
- BC(C)/C(CNN=C)=N\O: activation energy 63 ± 1 kcal/mol
- B/C(C)=C(\CNN=C)NO: activation energy 69 ± 1 kcal/mol

---

FC(=S)C1=C2CC2S1
- C=C1C=[S+]/C1=C(\F)[S-]: activation energy 5 ± 1 kcal/mol
- FC(=S)C#CCC=S: activation energy 14 ± 2 kcal/mol
- FC1=C2S[C@@H]3C[C@]23S1: activation energy 21 ± 1 kcal/mol
- FC(=S)C(=S)C1=CC1: activation energy 29 ± 2 kcal/mol

---

C[C@@H]1[C@H](O)C12OCO2
- C/C=C(\O)C=O.C=O: activation energy 30 ± 1 kcal/mol
- C=O.C[C@H]1C(=O)[C@H]1O: activation energy 42 ± 1 kcal/mol